Addition, calculated (gas phase, electronic energies; relative to separate molecules; from a machine-learned potential)

(barrier, reaction energy; kcal/mol)
CC1(N=S)CC1.O=C=C1CP1 | CC1(NSC(=O)C2=PC2)CC1 | 8.3 ± 2.1 | -39.6 ± 2.1
C/N=C(/S)N=N.CC(Br)=C=CS | C/N=C(/S)[N-]N/C(C=[SH+])=C(\C)Br | 12.4 ± 0.8 | -3.3 ± 2.2
C/C=C(/N)F.NC1C=C1CCl | C[C@@H](C(=N)F)[C@@H]1[C@@H](N)[C@H]1CCl | 14.9 ± 0.8 | -57.7 ± 0.8
C/N=N/CN.N=CC#CC=O | CN(/N=C/N)C(O)C#CC=N | 26.8 ± 0.8 | -24.1 ± 0.8
Cc1ncoc1C.N=C(F)CF | C[C@@H]1N=CO[C@@]1(C)N/C(F)=C/F | 52.1 ± 0.9 | 8.0 ± 0.8
C=CCSCBr.SC1OCNS1 | BrCSCCCSC1OCNS1 | 53.4 ± 0.9 | -22.4 ± 0.8